Substituent effects on [R]CBr with 1,3-butadiene (addition), computed (gas phase, no zero-point energy; relative to separate molecules; closed-shell steps only; lowest routes found; machine-learned potential)

R = dihydroxyboryl: C=CC=C.OB(O)CBr → C/C=C\CC(Br)B(O)O

barrier, kcal/mol
C=CC=C.ClCCBr → C/C=C\CC(Br)CCl: 51.4 ± 2.1
C=CC=C.OCBr → C/C=C\CC(O)Br: 51.8 ± 2.1
BrCc1ccncc1.C=CC=C → C/C=C\CC(Br)c1ccncc1: 53.0 ± 2.2
C=CC=C.OB(O)CBr → C/C=C\CC(Br)B(O)O: 53.5 ± 2.1
C=CC=C.CBr → C/C=C\CCBr: 56.2 ± 2.0